Easiest reactions found, calculated (gas phase, no zero-point energy; products apart; closed-shell steps only; machine-learned potential)

# CC1=C(C)[C@H](C)O[C@H](C)C1

| product | barrier (kcal/mol) | reaction energy (kcal/mol) |
|---|---|---|
| C=C(C)/C(C)=C\C.CC=O | 59 ± 1 | 30 ± 1 |
| C=C/C(C)=C(/C)CC(C)O | 72 ± 1 | 15 ± 1 |
| C/C=C/C(C)=C(/C)C(C)O | 75 ± 1 | 15 ± 1 |
| C.CC1=COC(C)C=C1C | 82 ± 1 | 18 ± 1 |
| CC/C(C)=C(/C)CC(C)=O | 96 ± 2 | 2 ± 1 |